Loss of propene: 6 computed examples (gas phase, no zero-point energy; products apart; closed-shell steps only; machine-learned potential, ±0.6 kcal/mol)

(reaction energy, barrier; kcal/mol)
CO/N=C(/C=S)C(C)C>>C=CC.CON=C=CS  +48.4  67.0
C=C(C)C(NC)C(C)=O>>C/N=C/C(C)=O.C=CC  +19.3  106.5
C=C(O)C(C)(F)CCC>>C/C(O)=C(/C)F.C=CC  +27.7  61.4
CCCON=O>>C=CC.O=NO  +16.8  58.1
CC1=N[C@@H](C(C)C)O[SiH2][C@H]1C>>C=CC.C[C@@H]1N=CO[SiH2][C@H]1C  +24.6  59.1
CC#CC(C)(C=O)CCC>>C=CC.CC=C=C(C)C=O  +20.2  59.4